Calculated reactions, lowest barriers found (gas phase, electronic energies; products apart; ±2 kJ/mol)

product, barrier, reaction energy (kJ/mol)

CC(C)C(=N)CN=C=O
CC(C)C1C=NC(=O)N1	128	-44
CC(C)C1=NC(O)=NC1	186	-16
C=NC=O.CC(C)C#N	271	+111
CC(C)=C(N)CN=C=O	303	+17
CC(C)=C1CNC(=O)N1	313	-67
CC(C)C1=NC(=O)NC1	323	-59


C[C@H](C(=N)S)[C@@H](C)O
C[C@H](C(N)=S)[C@@H](C)O	140	-41
C/C=C(\N)S.CC=O	151	+94
C/C(=C(\N)S)C(C)O	286	+30
CC(=C=N)C(C)O.S	291	+142
C=CC(C)C(=N)S.O	311	+74
CCC(C)O.N=C=S	346	+38
CC=O.CCC(=N)S	380	+72